Loss of isocyanic acid, calculated barrier and reaction energy (gas phase, electronic energies; products apart; closed-shell steps only; ±0.6 kcal/mol)

(barrier, reaction energy; kcal/mol)
NC(=O)OC(=O)CBr → N=C=O.O=C(O)CBr: 21.8, 11.7
N#COC1CCCC1 → C1=CCCC1.N=C=O: 30.3, -5.9
C=C(CF)C1(C(=N)O)CCN1 → C/C(CF)=C1\CCN1.N=C=O: 40.1, 0.0
C/C(=C/CN)OC#N → C=C=CCN.N=C=O: 45.1, 5.4
C=C(Cl)C(C)(N)C(=N)O → C/C(N)=C(/C)Cl.N=C=O: 46.2, 0.0
CCSSC(=S)C(N)=O → CCSS[C]S.N=C=O: 55.3, 48.5
CCC[Si](C)(O)C(N)=O → CCC[Si-](C)[OH2+].N=C=O: 82.7, 87.8
CCCCC(=N)O → CCCC.N=C=O: 84.3, 4.9
N=C(O)C=C=C=O → C=C=C=O.N=C=O: 86.3, 7.3
C=C(CF)C1(C(=N)O)CCN1 → C=C(CF)C1CCN1.N=C=O: 88.8, 6.4
CCC(N)(CO)C(N)=O → CCC(N)CO.N=C=O: 91.8, 21.6